Loss of hydrogen, calculated (gas phase, no zero-point energy; products apart; closed-shell steps only; machine-learned potential, ±0.5 kcal/mol)

barrier, reaction energy in kcal/mol
- C/C(O)=C1/CNCO1 → CC(=O)C1=CNCO1.[H][H]: 58.5, 22.2
- OCN(O)S → [H][H].[O-]/[N+](S)=C/O: 60.0, 42.5
- [BH3-]O/C(C)=[O+]\CC(F)(F)F → CC1=[O+]C(C(F)(F)F)[BH2-]O1.[H][H]: 70.5, -3.2
- C/C(S)=C(/O)CF → CC(=S)/C(O)=C/F.[H][H]: 76.2, 28.7
- CCCC(C)/N=C/S → CCCC(C)N=C=S.[H][H]: 77.2, 13.7
- NC(N)C#CCF → NC(N)=C=C=CF.[H][H]: 78.8, 34.1
- CC(C)/N=N/CBr → CC(C)=N/N=C/Br.[H][H]: 85.2, 24.4
- C/N=C(/C)CCO → C/N=C(/C)CC=O.[H][H]: 93.0, 25.3
- C/C=C1/CNCO1 → C/C=C1/CN=CO1.[H][H]: 93.3, 20.8
- CC[SiH2]CCl → ClC[SiH]1CC1.[H][H]: 94.1, 46.2
- NC(O)(CO)CS → NC(O)(C=O)CS.[H][H]: 94.4, 28.3
- CCOCC(C)N → CCOCC(C)=N.[H][H]: 102.4, 27.4